Computed activation energies (electronic energies, gas phase; relative to separate molecules; ±4 kJ/mol)

CC1=C(Cl)NN1.CNC=C(O)O
* CN/C=C(\O)O[C@]1(C)NN[C@H]1Cl, barrier 115 kJ/mol  (addition)